Computed reactions and barriers (gas phase, electronic energies; relative to separate molecules; products apart, ions in contact; closed-shell steps only; machine-learned potential)

reactant: CC1([C:4](=O)[CH3:3])CC(=[OH+])[O:2][C:1]1=O
product: CC(CC(O)=[O:2])([C:1](=O)[CH3:3])[C:4]#[O+]
bonds: broken C1–O2, C3–C4; formed C1–C3
barrier: 272 ± 2 kJ/mol
reaction energy: 70 ± 2 kJ/mol

reactant: CC1(C([CH3:4])=[O:5])CC(=[OH+])[O:3][C:1]1=[O:2]
product: CC1(CC(O)=[O:3])C(=[CH2:4])[O+:5]=[C:1]1[OH:2]
bonds: broken C1–O3, C4–H6; formed C1–O5, O2–H6
barrier: 487 ± 2 kJ/mol
reaction energy: 77 ± 2 kJ/mol

reactant: CC[C@H]1OC[C@:1]1([CH3:2])[Br:3]
product: CCC1OC[C:1]1=[CH2:2].[BrH:3]
bonds: broken C1–Br3, C2–H4; formed Br3–H4
barrier: 236 ± 2 kJ/mol
reaction energy: 106 ± 2 kJ/mol

reactant: C[C@]1(Br)C[O:3][C@@H:2]1[CH2:1]C
product: CC(Br)(C[OH:3])/[CH:2]=[CH:1]/C
bonds: broken C1–H4, C2–O3; formed O3–H4
barrier: 272 ± 2 kJ/mol
reaction energy: -39 ± 2 kJ/mol

reactant: CC[C@H:1]1[O:2][CH2:3][C@:4]1(C)Br
product: CC/[CH:1]=[C:4](\C)Br.[O:2]=[CH2:3]
bonds: broken C1–O2, C3–C4
barrier: 276 ± 2 kJ/mol
reaction energy: 58 ± 2 kJ/mol

reactant: CC[C@H:1]1[O:2][CH2:3][C@:4]1(C)Br
product: CC[CH:1]=[O:2].C[C:4](Br)=[CH2:3]
bonds: broken C1–C4, O2–C3
barrier: 281 ± 2 kJ/mol
reaction energy: 27 ± 2 kJ/mol

reactant: C[C@]1(Br)C[O:3][C@@H:2]1[CH2:1]C
product: CC(Br)(C[OH:3])/[CH:2]=[CH:1]\C
bonds: broken C1–H4, C2–O3; formed O3–H4
barrier: 295 ± 2 kJ/mol
reaction energy: -27 ± 2 kJ/mol

reactant: CC[C@H]1[O:1]C[C@:2]1([CH3:3])[Br:4]
product: CCC1[OH+:1]C[C:2]1=[CH2:3].[Br-:4]
bonds: broken C2–Br4, C3–H5; formed O1–H5
barrier: 319 ± 2 kJ/mol
reaction energy: 236 ± 3 kJ/mol

reactant: CO[C@@H]1O[C@@H:1]([F:2])[NH:3][SiH2:4]1
product: COC(O[CH:1]=[NH:3])[SiH2:4][F:2]
bonds: broken C1–F2, N3–Si4; formed F2–Si4
barrier: 109 ± 2 kJ/mol
reaction energy: -74 ± 2 kJ/mol

reactant: CO[C@@H]1O[C@@H:1]([F:2])[NH:3][SiH2]1
product: COC1O[CH:1]=[N:3][SiH2]1.[FH:2]
bonds: broken C1–F2, N3–H4; formed F2–H4
barrier: 152 ± 2 kJ/mol
reaction energy: 46 ± 2 kJ/mol

reactant: CO[C@H:1]1[SiH2]N[C@H:3](F)[O:2]1
product: CO[CH2:1][SiH2]N[C:3](F)=[O:2]
bonds: broken C1–O2, C3–H4; formed C1–H4
barrier: 277 ± 3 kJ/mol
reaction energy: -86 ± 2 kJ/mol

reactant: CO[C@H]1[SiH2][NH:3][C@H:2](F)[O:1]1
product: COC([SiH2]/[N:3]=[CH:2]/F)[OH:1]
bonds: broken O1–C2, N3–H4; formed O1–H4
barrier: 288 ± 2 kJ/mol
reaction energy: 37 ± 2 kJ/mol

reactant: CO[C@@H:1]1[O:2][C@@H](F)N[SiH2:3]1
product: CO/[CH:1]=[SiH:3]/NC(F)[OH:2]
bonds: broken C1–O2, Si3–H4; formed O2–H4
barrier: 331 ± 2 kJ/mol
reaction energy: 128 ± 2 kJ/mol

reactant: CC1[BH2-][NH+:4]1C.OC/[N:1]=[CH:2]/[SiH3:3]
product: CC1[BH2-][N+:4]1(C)[SiH2:3][CH2:2][NH:1]CO
bonds: broken Si3–H5, N4–H6; formed N1–H6, C2–H5, Si3–N4
barrier: 115 ± 3 kJ/mol
reaction energy: -160 ± 3 kJ/mol

reactant: CSC(O)/N=[C:2](/[BH2:1])[OH:3]
product: CSC(O)[N+]#[C:2][BH2-:1][OH:3]
bonds: broken C2–O3; formed B1–O3
barrier: 39 ± 2 kJ/mol
reaction energy: -52 ± 2 kJ/mol

reactant: B/C(=N/[CH:2](O)[S:3]C)[OH:1]
product: BC(/N=[CH:2]/O)=[O:1].C[SH:3]
bonds: broken O1–H4, C2–S3; formed S3–H4
barrier: 88 ± 3 kJ/mol
reaction energy: 58 ± 2 kJ/mol

reactant: B/C(=N/[CH:2](SC)[OH:3])[OH:1]
product: BC(/N=[CH:2]/SC)=[O:1].[OH2:3]
bonds: broken O1–H4, C2–O3; formed O3–H4
barrier: 92 ± 3 kJ/mol
reaction energy: 34 ± 2 kJ/mol

reactant: B/C(=N/[CH:2](O)[S:3]C)[OH:1]
product: BC(/N=[CH:2]\O)=[O:1].C[SH:3]
bonds: broken O1–H4, C2–S3; formed S3–H4
barrier: 111 ± 3 kJ/mol
reaction energy: 21 ± 2 kJ/mol

reactant: B/C(O)=N/[CH:1]([OH:2])[S:3]C
product: B/C(O)=N/[CH:1]=[O:2].C[SH:3]
bonds: broken C1–S3, O2–H4; formed S3–H4
barrier: 168 ± 2 kJ/mol
reaction energy: 22 ± 2 kJ/mol

reactant: CS[PH:1][CH:2](CC(C)C)[CH3:3]
product: CS/[P:1]=[CH:2]\CC(C)C.[CH4:3]
bonds: broken P1–H4, C2–C3; formed C3–H4
barrier: 376 ± 9 kJ/mol
reaction energy: 68 ± 3 kJ/mol